Isomers, calculated energies in kJ/mol (electronic energies, gas phase; best shapes found; machine-learned potential, ±2 kJ/mol)

C=NNC(C)/N=C\N  0
C[C@H]1N=NC[C@H](N)N1  1
CC(N)/N=N\CC=N  72